Calculated relative energies of isomers, kJ/mol (gas phase, no zero-point energy; best shapes found)

isomer,energy
C[C@H]1CO[C@@](C)(NCN)P1,0
C/C(=N\CN)PC(C)CO,27 ± 3
C/C(=N/CN)PC(C)CO,35 ± 3

---

isomer,energy
C=C1OCOCB1C,0
C[B-]1=C(C)OC[O+]=C1,36 ± 2
C=C(OC)B(C)C=O,52 ± 2
C#CB(C)COCO,86 ± 2
C=C1OC=[O+]C[BH-]1C,103 ± 2

---

isomer,energy
C[OH+]CC(C)CO,0
C[OH+]CC(C)(C)O,10 ± 1
COCC(C)(C)[OH2+],17 ± 1

---

isomer,energy
CC(C)NC(=S)CCC(F)=S,0
CC(C)/N=C1\CCC(F)(S)S1,11 ± 3
CC(C)/N=C(/S)CCC(F)=S,59 ± 3
CC/C(=N\C(C)C)SC(F)=S,75 ± 3
CC(C)/N=C(/S)C/C=C(\F)S,103 ± 3

---

isomer,energy
C=CCC[SiH2]O,0
OC1CC[SiH2]C1,68 ± 2
CC[SiH2]CC=O,84 ± 2
C[SiH2]CCC=O,85 ± 2

---

isomer,energy
O=C1C=C(F)CCC1,0
OC1=C[C@]2(F)C[C@@H]2C1,119 ± 2
CCCC(F)=C=C=O,155 ± 2
OC1=C=C(F)CCC1,201 ± 2
C=CCC(O)=C=CF,233 ± 2
CCCC(=O)C#CF,246 ± 2